Computed reactions, easiest found (gas phase, no zero-point energy)

product, barrier, reaction energy (kJ/mol)

C[C@H]1[C@@H](N)[C@@H]2O[C@]12Br
C[C@@H]1C(=O)[C@H](Br)[C@@H]1N	185 ± 9	-128 ± 2
CC1=C(Br)[C@@H](O)[C@@H]1N	251 ± 2	-72 ± 2